Loss of isocyanic acid, calculated (electronic energies, gas phase; closed-shell steps only; from a machine-learned potential, ±0.03 eV)

barrier in eV
CC(CN)COC#N → C=C(C)CN.N=C=O: 1.50
CSCC(P)=C=C(C)OC#N → C=C=C=C(P)CSC.N=C=O: 1.74
CO/C(=C\C(C)SC)OC#N → COC#CC(C)SC.N=C=O: 1.88
C#CC(C)(C=C)C(N)=O → C#C/C(C)=C\C.N=C=O: 2.40
C#CC(C)(C=C)C(N)=O → C=C=C(C)C=C.N=C=O: 2.43
C#CC(C)(C=C)C(N)=O → C#C/C(C)=C/C.N=C=O: 2.52
C#CC(C)(C=C)C(N)=O → C#CC(C)C=C.N=C=O: 3.73
CCCC(C)(F)C(N)=O → CCCC(C)F.N=C=O: 4.18